Easiest reactions found, calculated (gas phase, no zero-point energy; relative to separate molecules; products apart, ions in contact)

reaction, barrier, reaction energy (kcal/mol)
CC(S)C=S.S=C=C1OCP1 -> C/C(S)=C\SS/C=C1/OCP1 | 14.1 ± 0.8 | -43.6 ± 0.8
CC(S)C=S.S=C=C1OCP1 -> CC([S-])C=S.S=CC1=[O+]CP1 | 26.1 ± 2.1 | +10.8 ± 2.2
C[C@]1(F)PCC[C@@H]1N -> CC1=PCCC1N.F | 50.7 ± 0.6 | +8.8 ± 0.6
C[C@]1(F)PCC[C@@H]1N -> CC(F)PCCC=N | 98.8 ± 0.6 | +18.1 ± 0.6
C[C@]1(F)PCC[C@@H]1N -> CCPC(C)(F)C=N | 105.8 ± 0.6 | +16.2 ± 0.6